Computed reactant, transition state and product (electronic energies, gas phase; from a machine-learned potential, ±0.6 kcal/mol)

C=C=C1CC=C1N[SiH3] → C=C=C=C(C=C)N[SiH3] (ring opening)

Reactant (Å):
C 1.03 -2.50 2.02
C 0.61 -1.34 1.58
C 0.19 -0.19 1.13
C -0.16 1.18 1.74
C -0.48 1.57 0.30
C -0.15 0.35 -0.19
N -0.12 -0.25 -1.43
Si -0.53 0.56 -2.90
H 0.33 -3.27 2.32
H 2.09 -2.72 2.10
H 0.69 1.69 2.20
H -1.00 1.16 2.43
H -0.82 2.49 -0.15
H 0.21 -1.20 -1.43
H 0.36 1.70 -3.15
H -0.40 -0.44 -3.97
H -1.91 1.07 -2.83

Transition state (Å), 35.9 kcal/mol above it:
C 1.39 -2.49 2.17
C 0.77 -1.54 1.51
C 0.18 -0.55 0.95
C -0.27 1.43 1.64
C -0.08 1.51 0.23
C -0.05 0.20 -0.22
N -0.25 -0.30 -1.49
Si -0.95 0.60 -2.79
H 1.00 -3.50 2.20
H 2.33 -2.30 2.68
H 0.24 2.10 2.32
H -1.16 0.97 2.03
H 0.16 2.40 -0.33
H 0.06 -1.24 -1.62
H -0.07 1.71 -3.23
H -1.12 -0.36 -3.90
H -2.23 1.18 -2.36

Product (Å), at 2.4 kcal/mol:
C 1.11 -2.83 2.32
C 0.76 -1.88 1.46
C 0.41 -0.98 0.64
C -0.04 1.80 1.51
C 0.05 1.40 0.23
C 0.08 0.00 -0.20
N -0.24 -0.25 -1.53
Si -0.98 0.82 -2.67
H 1.11 -3.87 2.03
H 1.40 -2.58 3.33
H -0.04 2.85 1.76
H -0.11 1.08 2.31
H 0.12 2.15 -0.55
H -0.14 -1.22 -1.79
H -0.08 1.92 -3.07
H -1.27 -0.03 -3.84
H -2.22 1.42 -2.14

Changing bonds at start, saddle and product (Å; atoms numbered as listed): C3–C4 1.54, 2.14, 2.95